Calculated barriers (gas phase, electronic energies; ±0.7 kcal/mol)

# C#C[C@]1(O[SiH3])CSN[C@H]1N
→ C=C=C(CSNC=N)O[SiH3]: Ea = 43.1 kcal/mol
→ C=C=C1CSNC1N.O=[SiH2]: Ea = 46.4 kcal/mol
→ C#CC1(O[SiH3])C=NSC1.N: Ea = 57.0 kcal/mol
→ C#CC(C=N)(CSN)O[SiH3]: Ea = 64.5 kcal/mol